Calculated reactions, lowest barriers found (electronic energies, gas phase; reactants and products apart; closed-shell steps only; machine-learned potential)

{"reactant": "C#C[C@@]1(N)CC[C@H](SC)CO1", "reactions_ev": [{"product": "C=C=C(N)CCC(C=O)SC", "barrier": 2.26, "reaction_energy": 0.02, "error": 0.03}, {"product": "C#CC(=N)CCC(CO)SC", "barrier": 2.32, "reaction_energy": 0.33, "error": 0.03}, {"product": "C#CC(=N)OCC(CC)SC", "barrier": 4.82, "reaction_energy": 0.32, "error": 0.03}]}


{"reactant": "C=C[C@@H]1CC[C@]2(C)CN=C12", "reactions_ev": [{"product": "C=CC1CCC(C)=C1N=C", "barrier": 1.32, "reaction_energy": -0.77, "error": 0.03, "type": "ring opening"}, {"product": "C=CC(C#N)CCC(=C)C", "barrier": 1.89, "reaction_energy": -0.95, "error": 0.09}, {"product": "CC12CCC3C=C[NH+](C1)[C-]32", "barrier": 2.73, "reaction_energy": 1.43, "error": 0.03}, {"product": "C=CC(C=C)C1=C(C)CN1", "barrier": 3.47, "reaction_energy": 0.6, "error": 0.03}]}


{"reactant": "C=C(Br)C(N)=O.CSNC(O)O", "reactions_ev": [{"product": "[CH2-][S+](NC(O)O)C(C)(Br)C(N)=O", "barrier": 1.64, "reaction_energy": 0.99, "error": 0.04, "type": "addition"}]}


{"reactant": "C=C(F)/N=C/C(=O)CC", "reactions_ev": [{"product": "CCC(=O)C1CC(F)=N1", "barrier": 1.68, "reaction_energy": 0.1, "error": 0.03, "type": "ring closure (ring of 4)"}, {"product": "C=C(F)N=C=C(O)CC", "barrier": 3.02, "reaction_energy": 1.23, "error": 0.03, "type": "[1,3] hydrogen shift"}, {"product": "C#C/N=C/C(=O)CC.F", "barrier": 3.04, "reaction_energy": 1.5, "error": 0.03, "type": "loss of hydrogen fluoride"}]}


{"reactant": "C/C(=N\\PN)C(O)OCF", "reactions_ev": [{"product": "C=C([N-]P[NH3+])C(O)OCF", "barrier": 2.04, "reaction_energy": 1.24, "error": 0.03, "type": "[1,5] hydrogen shift"}, {"product": "C/C(=C\\[O-])N=[PH]=[NH2+].OCF", "barrier": 2.17, "reaction_energy": 0.79, "error": 0.03}, {"product": "C/C(=C/[O-])N=[PH]=[NH2+].OCF", "barrier": 2.42, "reaction_energy": 0.97, "error": 0.03}]}


{"reactant": "CPCC1CO1.C[C@@H]1C[C@@H](C)S1", "reactions_ev": [{"product": "CPC/C=[O+]/C[C@H](C)C[C@@H](C)[S-]", "barrier": 3.78, "reaction_energy": 1.03, "error": 0.09}]}